Calculated reactions and barriers (gas phase, electronic energies; relative to separate molecules; ±0.6 kcal/mol)

N=[C:1]1C(O)[CH2:2]1.O=[N:3][SH:4] → N=[C:1](C(O)[CH3:2])[N+:3](=O)[S-:4] (two become one): broken C1-C2, S4-H5; formed C1-N3, C2-H5; Ea = 41.4 kcal/mol, energy change -48.7 kcal/mol